Lowest calculated barriers found (electronic energies, gas phase; reactants and products apart; from a machine-learned potential)

From CC=C=CC.CNSC(N)F

| product | reaction energy (kcal/mol) | barrier (kcal/mol) |
|---|---|---|
| C/C=C(/S[C@@H](N)F)[C@H](C)NC | -34.3 ± 0.8 | 45.4 ± 0.8 |

From CCC(O)(NS)SC

| product | reaction energy (kcal/mol) | barrier (kcal/mol) |
|---|---|---|
| CCC(=O)NS.CS | 0.8 ± 0.6 | 37.2 ± 0.6 |
| CCC(=O)SC.NS | 2.4 ± 0.6 | 44.2 ± 0.6 |
| CC/C(O)=N/S.CS | 9.0 ± 0.6 | 44.8 ± 0.6 |
| CC/C(=N/S)SC.O | 9.3 ± 0.6 | 55.9 ± 0.6 |
| CC/C(=N\S)SC.O | 4.8 ± 0.6 | 57.7 ± 0.6 |
| C/C=C(\NS)SC.O | 17.2 ± 0.6 | 65.0 ± 0.6 |

From CC[C@@](N)(F)[C@@H](C)NC

| product | reaction energy (kcal/mol) | barrier (kcal/mol) |
|---|---|---|
| CCC(=N)C(C)NC.F | 15.5 ± 0.6 | 36.1 ± 0.6 |
| C/C=C(\N)C(C)NC.F | 18.1 ± 0.6 | 37.8 ± 0.6 |
| C.CCC(N)(F)/C=N/C | 15.7 ± 0.6 | 83.5 ± 2.1 |
| CC.CNC(C)C(=N)F | 17.4 ± 0.6 | 105.7 ± 0.6 |

From C=CC.S=C(Br)C1=CNO1

| product | reaction energy (kcal/mol) | barrier (kcal/mol) |
|---|---|---|
| C=CCC(S)(Br)C1=CNO1 | -14.3 ± 0.7 | 24.8 ± 0.7 |